Calculated relative energies of isomers, kJ/mol (gas phase, electronic energies; best shapes found; machine-learned potential, ±2 kJ/mol)

C=C/C(CC)=C(\C)Cl < CCC1=C(C)CC1Cl < CCC1=CCC1(C)Cl
0, 18, 26